Easiest reactions found, calculated (gas phase, electronic energies; reactants and products apart; closed-shell steps only; from a machine-learned potential)

reactant: C[C@H]1CP[C@@](C)(SF)N1C
product: C=[N+]1C(C)=[PH]([S-])CC1C.F
barrier: 31 ± 1 kcal/mol
reaction energy: -4 ± 1 kcal/mol

reactant: NC1CSNO1.NC=C=CN
product: N=C/C=C/N.NC1CSNO1
barrier: 14 ± 1 kcal/mol
reaction energy: -22 ± 1 kcal/mol

reactant: NC1CSNO1.NC=C=CN
product: N=C/C(=C\N)NSCC(N)O
barrier: 25 ± 1 kcal/mol
reaction energy: -69 ± 1 kcal/mol

reactant: NC1CSNO1.NC=C=CN
product: N/C=C(/CN)N1OC(N)CS1
barrier: 55 ± 1 kcal/mol
reaction energy: -31 ± 1 kcal/mol

reactant: CC(C)(C=C=O)CCN
product: CC1(C)C[C@H](N)[C@H]1C=O
barrier: 50 ± 1 kcal/mol
reaction energy: -1 ± 1 kcal/mol

reactant: CC(C)(C=C=O)CCN
product: C=CN.CC(C)=CC=O
barrier: 52 ± 2 kcal/mol
reaction energy: +15 ± 1 kcal/mol

reactant: CC(C)(C=C=O)CCN
product: CC1(C)[C@@H](C=O)[C@H]1CN
barrier: 63 ± 1 kcal/mol
reaction energy: +4 ± 1 kcal/mol

reactant: CC(C)(C=C=O)CCN
product: CC1(C)C=C(O)C(N)C1
barrier: 71 ± 1 kcal/mol
reaction energy: -17 ± 1 kcal/mol

reactant: CC(C)(C=C=O)CCN
product: C#CO.C=C(C)CCN
barrier: 72 ± 1 kcal/mol
reaction energy: +55 ± 1 kcal/mol

reactant: CC(C)(C=C=O)CCN
product: C=C(C)CCN.C=C=O
barrier: 83 ± 1 kcal/mol
reaction energy: +21 ± 1 kcal/mol

reactant: CC(C)(C=C=O)CCN
product: C=N.CC(C)(C)C=C=O
barrier: 106 ± 1 kcal/mol
reaction energy: +20 ± 1 kcal/mol

reactant: CCNC(C)O.N#CC1SCS1
product: CCN(C(=N)C1SCS1)C(C)O
barrier: 48 ± 1 kcal/mol
reaction energy: -9 ± 1 kcal/mol

reactant: O=Cc1sn(Cl)c(=O)c1F
product: O=CC1=[S+]N=C([O-])C1(F)Cl
barrier: 26 ± 1 kcal/mol
reaction energy: -3 ± 1 kcal/mol

reactant: O=Cc1sn(Cl)c(=O)c1F
product: O=CC(=S)C1(F)O/C1=N\Cl
barrier: 65 ± 2 kcal/mol
reaction energy: +41 ± 1 kcal/mol

reactant: O=Cc1sn(Cl)c(=O)c1F
product: O=C1N(Cl)C1(F)[C-]1C2O[S+]12
barrier: 72 ± 1 kcal/mol
reaction energy: +62 ± 1 kcal/mol

reactant: O=Cc1sn(Cl)c(=O)c1F
product: O=c1c(F)csn1Cl.[C-]#[O+]
barrier: 80 ± 1 kcal/mol
reaction energy: +1 ± 1 kcal/mol

reactant: O=C1/C(=C\F)C1(F)F
product: O=C(F)C(F)=C=CF
barrier: 45 ± 1 kcal/mol
reaction energy: -31 ± 1 kcal/mol

reactant: O=C1/C(=C\F)C1(F)F
product: O=C1C(F)=C1C(F)F
barrier: 61 ± 1 kcal/mol
reaction energy: -12 ± 1 kcal/mol

reactant: Cc1cc(Cl)c(C=O)[nH]c1=S
product: O=CC1=C(Cl)[C@H]2C[C@H]2C(=S)N1
barrier: 74 ± 2 kcal/mol
reaction energy: +22 ± 1 kcal/mol

reactant: Cc1cc(Cl)c(C=O)[nH]c1=S
product: CC1=CC(Cl)C(=C=O)NC1=S
barrier: 93 ± 1 kcal/mol
reaction energy: +28 ± 1 kcal/mol

reactant: C[C@]1(O)OC[C@@](N)(O)[C@H]1N=O
product: CC(O)(/C=N\O)OCC(N)=O
barrier: 19 ± 1 kcal/mol
reaction energy: -22 ± 1 kcal/mol

reactant: C[C@]1(O)OC[C@@](N)(O)[C@H]1N=O
product: CC(=O)OCC(N)(O)/C=N\O
barrier: 21 ± 1 kcal/mol
reaction energy: -21 ± 1 kcal/mol

reactant: C[C@]1(O)OC[C@@](N)(O)[C@H]1N=O
product: C=C(O)OCC(N)(O)/C=N/O
barrier: 37 ± 1 kcal/mol
reaction energy: +1 ± 1 kcal/mol

reactant: C[C@]1(O)OC[C@@](N)(O)[C@H]1N=O
product: CC(=O)[C@H](N=O)[C@](N)(O)CO
barrier: 41 ± 1 kcal/mol
reaction energy: +2 ± 1 kcal/mol

reactant: C[C@]1(O)OC[C@@](N)(O)[C@H]1N=O
product: C[C@]1(O)OCC(=O)[C@H]1N=O.N
barrier: 46 ± 1 kcal/mol
reaction energy: +11 ± 1 kcal/mol

reactant: C[C@]1(O)OC[C@@](N)(O)[C@H]1N=O
product: C[C@]1(O)OCC(=N)[C@H]1N=O.O
barrier: 61 ± 1 kcal/mol
reaction energy: +14 ± 1 kcal/mol

reactant: CC(C)=C(C)C(C)(N)O
product: CC(=O)C(C)=C(C)C.N
barrier: 38 ± 1 kcal/mol
reaction energy: +3 ± 1 kcal/mol

reactant: CC(C)=C(C)C(C)(N)O
product: CC(=N)C(C)=C(C)C.O
barrier: 48 ± 1 kcal/mol
reaction energy: +6 ± 1 kcal/mol

reactant: CC(C)=C(C)C(C)(N)O
product: C=C(N)C(C)=C(C)C.O
barrier: 52 ± 1 kcal/mol
reaction energy: +10 ± 1 kcal/mol

reactant: CC(C)=C(C)C(C)(N)O
product: C.CC(C)=C(C)C(N)=O
barrier: 74 ± 1 kcal/mol
reaction energy: -9 ± 1 kcal/mol

reactant: CC(C)=C(C)C(C)(N)O
product: CC(N)=O.CC=C(C)C
barrier: 77 ± 1 kcal/mol
reaction energy: -7 ± 1 kcal/mol

reactant: N#C[C@]1(F)C[C@@]1(C#CCl)CF
product: N#CC(F)C/C(C#CCl)=C\F
barrier: 62 ± 2 kcal/mol
reaction energy: -13 ± 1 kcal/mol

reactant: N#C[C@]1(F)C[C@@]1(C#CCl)CF
product: CC(F)(C#N)/C(C#CCl)=C/F
barrier: 62 ± 2 kcal/mol
reaction energy: -13 ± 1 kcal/mol

reactant: N#C[C@]1(F)C[C@@]1(C#CCl)CF
product: N=C=C(F)C/C(C#CCl)=C\F
barrier: 64 ± 1 kcal/mol
reaction energy: +17 ± 1 kcal/mol

reactant: N#C[C@]1(F)C[C@@]1(C#CCl)CF
product: C=C(F)C(=C=C(Cl)C#N)CF
barrier: 76 ± 1 kcal/mol
reaction energy: -17 ± 1 kcal/mol

reactant: N#C[C@]1(F)C[C@@]1(C#CCl)CF
product: N#C/C(F)=C\C(C#CCl)CF
barrier: 88 ± 3 kcal/mol
reaction energy: -9 ± 1 kcal/mol

reactant: C=NC1=CON1.CSN=C=N
product: C[S+]1N=C([NH-])CN1C1=CON1
barrier: 21 ± 1 kcal/mol
reaction energy: -3 ± 1 kcal/mol

reactant: C=NC1=CON1.CSN=C=N
product: C/[S+]=N/C(=N)C[N-]C1=CON1
barrier: 28 ± 2 kcal/mol
reaction energy: +6 ± 2 kcal/mol

reactant: C=C=C1CC(C)(CN)C1
product: C=C=C1CC(C)C1.C=N
barrier: 105 ± 1 kcal/mol
reaction energy: +24 ± 1 kcal/mol